Lowest calculated barriers found (gas phase, no zero-point energy; products apart; closed-shell steps only; ±2 kJ/mol)

product, reaction energy, barrier (kJ/mol)

CC(C)=C(F)C(C)O
C=C(C)/C(F)=C/C.O	39	283  (loss of water)
C=CC(F)=C(C)C.O	44	287  (loss of water)
CC(C)[C@@]1(F)O[C@@H]1C	16	300
C.C=C(C)/C(F)=C/O	72	329  (loss of methane)